Lowest calculated barriers found (gas phase, electronic energies; products apart; closed-shell steps only)

C=C(F)C1(OCO)CCC1
- CC(F)=C1CCC1.O=CO: barrier 198 ± 3 kJ/mol, ΔE -39 ± 3 kJ/mol
- C=C(F)C1(O)CCC1.C=O: barrier 199 ± 3 kJ/mol, ΔE 67 ± 3 kJ/mol
- C#CC1(OCO)CCC1.F: barrier 325 ± 3 kJ/mol, ΔE 115 ± 3 kJ/mol

CCP(N)C(C)Br
- CCP(Br)C(C)N: barrier 184 ± 2 kJ/mol, ΔE -15 ± 2 kJ/mol
- CC/P=C(/C)Br.N: barrier 258 ± 2 kJ/mol, ΔE 129 ± 2 kJ/mol
- CCP(N)CCBr: barrier 301 ± 2 kJ/mol, ΔE 15 ± 2 kJ/mol
- CCBr.CCP=N: barrier 374 ± 2 kJ/mol, ΔE 127 ± 2 kJ/mol
- CC.CC(Br)P=N: barrier 380 ± 2 kJ/mol, ΔE 127 ± 2 kJ/mol

CC(=O)OCCS(C)(=O)=O
- C=CS(C)(=O)=O.CC(=O)O: barrier 201 ± 3 kJ/mol, ΔE 76 ± 3 kJ/mol
- CC1(O)OCC=S(C)(=O)O1: barrier 250 ± 3 kJ/mol, ΔE 237 ± 3 kJ/mol
- CC(=O)OCC=S(C)(=O)O: barrier 265 ± 3 kJ/mol, ΔE 187 ± 3 kJ/mol
- C=S(=O)(O)CCOC(C)=O: barrier 268 ± 3 kJ/mol, ΔE 194 ± 3 kJ/mol
- C=C(O)OCCS(C)(=O)=O: barrier 318 ± 3 kJ/mol, ΔE 117 ± 3 kJ/mol
- C=C=O.CS(=O)(=O)CCO: barrier 329 ± 3 kJ/mol, ΔE 163 ± 3 kJ/mol
- CC(=O)CS(=O)(=O)CCO: barrier 343 ± 3 kJ/mol, ΔE 63 ± 3 kJ/mol

CC1=C(C)N(N(C)C)CC=C1
- C=C/C=C(C)\C(C)=N\N(C)C: barrier 235 ± 9 kJ/mol, ΔE 28 ± 3 kJ/mol

CC1=NSC=CN1N
- CC#N.N/N=C/C=S: barrier 148 ± 3 kJ/mol, ΔE 24 ± 2 kJ/mol
- Cc1n([S-])cc[n+]1N: barrier 220 ± 3 kJ/mol, ΔE -24 ± 2 kJ/mol
- CC12NSC=CN1N2: barrier 273 ± 2 kJ/mol, ΔE 65 ± 2 kJ/mol
- C#C.C/C(N=S)=N\N: barrier 320 ± 9 kJ/mol, ΔE 279 ± 9 kJ/mol
- CC1=NSCC=[N+]1[NH-]: barrier 326 ± 3 kJ/mol, ΔE 87 ± 2 kJ/mol

CCN(O)C(O)CCl
- CCNO.O=CCCl: barrier 178 ± 2 kJ/mol, ΔE 78 ± 2 kJ/mol
- C/C=N/C(O)CCl.O: barrier 242 ± 2 kJ/mol, ΔE -108 ± 2 kJ/mol
- CC/N=C(/O)CCl.O: barrier 279 ± 2 kJ/mol, ΔE -127 ± 2 kJ/mol
- C=C(O)N(O)CC.Cl: barrier 285 ± 2 kJ/mol, ΔE 67 ± 2 kJ/mol